Calculated reactions, lowest barriers found (gas phase, electronic energies; reactants and products apart; closed-shell steps only)

**CC1=C(SN)B(S)C1**
* C=C(C)/C(=B\S)SN, Ea = 33.9 ± 0.6 kcal/mol, reaction energy 27.9 ± 0.6 kcal/mol  (ring opening)
* CC(=C=S)CB(N)S, Ea = 38.6 ± 0.7 kcal/mol, reaction energy -36.3 ± 0.6 kcal/mol
* C=C1CB(S)C1=S.N, Ea = 44.4 ± 0.6 kcal/mol, reaction energy 16.9 ± 0.6 kcal/mol  (loss of ammonia)
* CC1=CB(S)C1=S.N, Ea = 65.2 ± 0.6 kcal/mol, reaction energy 5.1 ± 0.6 kcal/mol  (loss of ammonia)

**CC[C@]1(C)N=CO[C@@H]1N**
* CCC(C)(C=N)/N=C\O, Ea = 35.2 ± 0.6 kcal/mol, reaction energy 12.2 ± 0.7 kcal/mol
* CCC(C)(C=N)NC=O, Ea = 38.2 ± 0.6 kcal/mol, reaction energy -1.1 ± 0.6 kcal/mol
* C=C.CC1=NCOC1N, Ea = 71.4 ± 0.6 kcal/mol, reaction energy 32.1 ± 0.6 kcal/mol  (loss of ethylene)
* CC[C@]1(C)N[C]O[C@@H]1N, Ea = 72.6 ± 0.6 kcal/mol, reaction energy 27.2 ± 0.6 kcal/mol  ([1,2] hydrogen shift)
* C/C=C(\C)C(N)OC=N, Ea = 76.1 ± 0.6 kcal/mol, reaction energy 14.6 ± 0.6 kcal/mol
* CCC(C)/N=C\OC=N, Ea = 101.7 ± 0.6 kcal/mol, reaction energy 17.7 ± 0.6 kcal/mol

**C=CC(C)F.CCC=C=CO**
* CCC#C[C@H](O)[C@H](C)[C@H](C)F, Ea = 35.5 ± 0.8 kcal/mol, reaction energy -28.1 ± 0.8 kcal/mol  (addition)
* C/C=C/C(=C\O)[C@H](C)[C@H](C)F, Ea = 35.7 ± 0.8 kcal/mol, reaction energy -43.2 ± 0.8 kcal/mol  (addition)
* CC[C@H](C#CO)CC[C@@H](C)F, Ea = 38.6 ± 0.8 kcal/mol, reaction energy -18.3 ± 0.8 kcal/mol  (addition)
* CCC=C=CO[C@H](C)[C@H](C)F, Ea = 50.7 ± 0.8 kcal/mol, reaction energy -19.6 ± 0.8 kcal/mol  (addition)

**O=C=CC(Br)=C=CO**
* O=C1C=C(Br)/C1=C/O, Ea = 18.3 ± 0.6 kcal/mol, reaction energy -14.0 ± 0.6 kcal/mol  (ring closure (ring of 4))
* C#C/C(Br)=C\C(=O)O, Ea = 40.1 ± 0.6 kcal/mol, reaction energy -19.1 ± 0.6 kcal/mol  ([1,5] shift of a group)
* Br.O=C=C=C=C=CO, Ea = 43.3 ± 0.6 kcal/mol, reaction energy 26.9 ± 0.6 kcal/mol  (loss of hydrogen bromide)
* O=C/C=C(/Br)C#CO, Ea = 48.4 ± 0.6 kcal/mol, reaction energy 7.3 ± 0.6 kcal/mol  ([1,5] hydrogen shift)

**C=C1C(=S)CC1(C)C**
* C=C1C(S)=CC1(C)C, Ea = 60.2 ± 0.6 kcal/mol, reaction energy 6.8 ± 0.6 kcal/mol
* C=CC(=S)CC(=C)C, Ea = 67.5 ± 0.6 kcal/mol, reaction energy -0.9 ± 0.6 kcal/mol

**N=CC1CCO1**
* C=CC=N.C=O, Ea = 54.4 ± 2.0 kcal/mol, reaction energy 8.4 ± 0.4 kcal/mol  (retro-[2+2] cycloaddition)
* C=C.N=CC=O, Ea = 67.5 ± 0.4 kcal/mol, reaction energy 7.9 ± 0.4 kcal/mol  (retro-[2+2] cycloaddition)
* N=C=CCCO, Ea = 79.2 ± 0.4 kcal/mol, reaction energy -3.2 ± 0.4 kcal/mol

**NNC#COCO**
* C=O.NNC=C=O, Ea = 25.1 ± 0.5 kcal/mol, reaction energy -12.7 ± 0.5 kcal/mol  (loss of formaldehyde)
* C=O.NNC#CO, Ea = 50.1 ± 0.5 kcal/mol, reaction energy 16.8 ± 0.5 kcal/mol  (loss of formaldehyde)

**O=C=C/C=C\c1ccco1**
* O=C1C=CC=C2OC=CC12, Ea = 17.1 ± 0.4 kcal/mol, reaction energy -6.4 ± 0.4 kcal/mol  (ring closure (ring of 6))
* O=C1C=C[C@H]2[C@@H]3C=CO[C@@]132, Ea = 35.7 ± 2.1 kcal/mol, reaction energy 9.9 ± 0.4 kcal/mol
* O=C=C=C/C=C1\CC=CO1, Ea = 43.8 ± 0.4 kcal/mol, reaction energy 27.6 ± 0.5 kcal/mol  ([1,5] hydrogen shift)